Computed reactions and barriers (gas phase, no zero-point energy; reactants and products apart; closed-shell steps only)

C=C1O[C@@H](C)C[O:1][C@:2]1(OC)[OH:3]>>C=C(OC(C)C[OH:1])[C:2](OC)=[O:3]
broken O1-C2, O3-H4; formed O1-H4
barrier 47 ± 1 kcal/mol; ΔE = -4 ± 1 kcal/mol

C/[CH:1]=C/[C:2](C)(O)[CH:3](C)[CH3:4]>>C[CH2:1]/C=[C:2](/C)O.C[CH:3]=[CH2:4]
broken C2-C3, C4-H5; formed C1-H5
barrier 61 ± 1 kcal/mol; ΔE = +22 ± 1 kcal/mol

C/C=[CH:1]/[C:2](C)(C(C)C)[OH:3]>>CC=[C:1]=[C:2](C)C(C)C.[OH2:3]
broken C1-H4, C2-O3; formed O3-H4
barrier 78 ± 1 kcal/mol; ΔE = +24 ± 1 kcal/mol

C/C=[CH:1]/[C:2](C)(C(C)C)[OH:3]>>CC(C)[C:2](C)=[O:3].CC=[CH2:1]
broken C1-C2, O3-H4; formed C1-H4
barrier 84 ± 1 kcal/mol; ΔE = +11 ± 1 kcal/mol

C/C=C/[C:1](C(C)C)([CH3:2])[OH:3]>>C/C=C/[C:1](C(C)C)=[O:3].[CH4:2]
broken C1-C2, O3-H4; formed C2-H4
barrier 84 ± 1 kcal/mol; ΔE = +5 ± 1 kcal/mol

CCSC([OH:1])=[S:2]>>CCSC(=[O:1])[SH:2]
broken O1-H3; formed S2-H3
barrier 27 ± 1 kcal/mol; ΔE = -5 ± 1 kcal/mol

CC[S:1][C:2](=S)[OH:3]>>CC[SH:1].S=[C:2]=[O:3]
broken S1-C2, O3-H4; formed S1-H4
barrier 43 ± 1 kcal/mol; ΔE = -8 ± 1 kcal/mol

OC([S:3][CH2:2][CH3:1])=[S:4]>>OC(=[S:3])[SH:4].[CH2:1]=[CH2:2]
broken C1-H5, C2-S3; formed S4-H5
barrier 48 ± 1 kcal/mol; ΔE = +27 ± 1 kcal/mol

O[C:2](SC[CH3:1])=[S:3]>>O[C:2]1([SH:3])SC[CH2:1]1
broken C1-H4; formed C1-C2, S3-H4
barrier 85 ± 1 kcal/mol; ΔE = +14 ± 1 kcal/mol

CN1CN[PH:1]C1.CP[S:3][CH2:2]C>>CP[S:3][PH:1]1([CH2:2]C)CN(C)CN1
broken C2-S3; formed P1-C2, P1-S3
barrier 62 ± 1 kcal/mol; ΔE = -7 ± 1 kcal/mol

CC#CC(C)/[CH:1]=C/[O:2][CH2:3][CH3:4]>>CC#CC(C)[CH2:1]C=[O:2].[CH2:3]=[CH2:4]
broken O2-C3, C4-H5; formed C1-H5
barrier 52 ± 1 kcal/mol; ΔE = +10 ± 1 kcal/mol

CCO/[CH:4]=C/[CH:3](C)[C:2]#[C:1]C>>CCO[CH:4]1C=[C:3](C)[CH:2]=[C:1]1C
broken C3-H5; formed C1-C4, C2-H5
barrier 69 ± 1 kcal/mol; ΔE = -28 ± 1 kcal/mol

CC#[C:1][CH:2](C)/[CH:3]=C/OCC>>CC#[CH:1].CCOC=[C:3]=[CH:2]C
broken C1-C2, C3-H4; formed C1-H4
barrier 103 ± 2 kcal/mol; ΔE = +39 ± 1 kcal/mol

C1CC12[CH:4]=[CH:5]2.O=[c:1]1n[c:2](F)o[n:3]1Cl>>O=[C:1]=N[C@@:2]1(F)O[N:3](Cl)[C@H:4]2C3(CC3)[C@@H:5]12
broken C1-N3; formed C2-C5, N3-C4
barrier 17 ± 1 kcal/mol; ΔE = -62 ± 1 kcal/mol

C1=[CH:3][C:4]12C[CH2:5]2.Fc1n[c:2](=[O:1])n(Cl)o1>>FC1=N[C@@:2]2(N(Cl)O1)[O:1][CH2:5]C[C:4]1=C[C@H:3]21
broken C4-C5; formed O1-C5, C2-C3
barrier 35 ± 1 kcal/mol; ΔE = -31 ± 1 kcal/mol